Loss of isocyanic acid, calculated barrier and reaction energy (electronic energies, gas phase; products apart; closed-shell steps only)

(barrier, reaction energy; kcal/mol)
CC(=O)C(C(N)=O)N(O)[SiH3]>>C/C(O)=C/N(O)[SiH3].N=C=O  50.3 ± 0.7  +28.1 ± 0.7
C=CC(S)C(N)=O>>C/C=C\S.N=C=O  57.9 ± 0.5  +12.7 ± 0.5
C=C(C#CC)C(N)=O>>C=C=C=CC.N=C=O  68.5 ± 0.6  +29.9 ± 0.6
CC(=O)Nc1cccc(/C=C\C(N)=O)c1>>C=Cc1cccc(NC(C)=O)c1.N=C=O  73.6 ± 1.1  +15.8 ± 1.1
NC(=O)/C=C/CS>>C=CCS.N=C=O  78.8 ± 0.5  +18.2 ± 0.5
C/C=C/c1cccc(C(N)=O)c1>>C/C=C/c1ccccc1.N=C=O  81.1 ± 0.9  +18.0 ± 0.8
C=Cc1cccc(C(N)=O)c1>>C=Cc1ccccc1.N=C=O  81.1 ± 0.8  +17.8 ± 0.8
CC(=O)O/C=C/c1cccc(C(N)=O)c1>>CC(=O)O/C=C/c1ccccc1.N=C=O  81.2 ± 1.1  +17.9 ± 1.1
NC(=O)c1cccc(/C=C/CCl)c1>>ClC/C=C/c1ccccc1.N=C=O  81.4 ± 0.9  +17.6 ± 0.9
C=C(C#CC)C(N)=O>>C=CC#CC.N=C=O  82.9 ± 0.6  +19.3 ± 0.6
NC(=O)c1cccc(/C=C\C(=O)O)c1>>N=C=O.O=C(O)/C=C\c1ccccc1  83.2 ± 1.0  +19.7 ± 1.0
C=CC(S)C(N)=O>>C=CCS.N=C=O  83.9 ± 0.5  +15.1 ± 0.5